Calculated relative energies of isomers, kcal/mol (gas phase, electronic energies; best shapes found; from a machine-learned potential, ±0.8 kcal/mol)

C=C1[C@H](C)C(N)=NC[C@]1(F)Br < C=C1[C@H](C)C(=N)NC[C@]1(F)Br < C=C([C@H](C)C#N)[C@@](F)(Br)CN < C=NC(=N)[C@@H](C)C(=C)[C@@H](F)Br < C=C([C@H](C)C=N)[C@@](F)(Br)C=N < C=C1C(C)=C([NH-])[NH2+]CC1(F)Br
0.0, 2.8, 11.0, 26.7, 28.4, 37.8

---

C/C=C(\CC)SC=O < C/C=C1\SCOC1C < C=C/C(=C/C)SCO < CC[C@]12C[C@H]1OCS2 < C=CC(=S)C(C)OC
0.0, 2.8, 16.0, 17.7, 21.2